Calculated start, saddle point and product (gas phase, no zero-point energy; ±0.6 kcal/mol)

C=C[C@]1(C)CN(C)[C@H]1S → C=CC1(C)C[NH+](C)C1[S-] ([1,3] hydrogen shift)

22
reactant, positions in Å
C -0.8 0.8 2.6
C -0.7 -0.3 1.8
C 0.2 -0.4 0.6
C 1.3 -1.4 0.8
C 0.7 0.9 -0.1
N 0.3 0.3 -1.4
C -0.2 1.2 -2.4
C -0.6 -0.6 -0.8
S -0.9 -2.2 -1.5
H -0.3 1.7 2.4
H -1.5 0.7 3.4
H -1.2 -1.2 2.0
H 1.9 -1.5 -0.1
H 0.9 -2.4 1.0
H 1.9 -1.1 1.6
H 1.7 1.2 0.0
H 0.0 1.8 0.1
H -0.5 0.6 -3.3
H 0.6 1.9 -2.8
H -1.0 1.8 -2.1
H -1.6 -0.1 -0.7
H 0.4 -2.5 -1.6

22
transition state, 28.9 kcal/mol above the reactant
C -0.8 1.1 2.3
C -0.8 -0.1 1.7
C 0.2 -0.5 0.6
C 1.1 -1.6 1.1
C 0.9 0.6 -0.2
N 0.3 0.2 -1.4
C -0.3 1.2 -2.3
C -0.6 -0.8 -0.7
S -0.3 -2.3 -1.7
H -0.1 1.9 2.1
H -1.5 1.2 3.1
H -1.4 -0.9 2.0
H 1.7 -2.0 0.2
H 0.5 -2.5 1.4
H 1.7 -1.3 1.9
H 2.0 0.6 -0.2
H 0.5 1.6 0.1
H -0.8 0.6 -3.1
H 0.5 1.8 -2.8
H -1.0 1.8 -1.8
H -1.7 -0.5 -0.7
H 0.7 -0.9 -2.0

22
product, 13.8 kcal/mol relative to the reactant
C -0.8 0.9 2.5
C -0.8 -0.2 1.8
C 0.1 -0.5 0.6
C 1.1 -1.6 0.9
C 0.7 0.7 -0.1
N 0.3 0.2 -1.4
C -0.2 1.1 -2.5
C -0.7 -0.8 -0.7
S -0.9 -2.3 -1.5
H -0.2 1.7 2.3
H -1.5 1.0 3.4
H -1.4 -1.1 2.1
H 1.7 -1.8 0.0
H 0.6 -2.5 1.2
H 1.8 -1.2 1.7
H 1.8 0.9 -0.0
H 0.2 1.7 0.1
H -0.6 0.4 -3.3
H 0.6 1.7 -2.9
H -1.0 1.7 -2.1
H -1.6 -0.2 -0.7
H 1.0 -0.5 -1.8

Bond lengths, start to saddle to product (Å; atoms in order): S9–H22 1.34, 1.66, 2.66; N6–H22 2.86, 1.33, 1.02